Hydrogen shift, calculated (gas phase, no zero-point energy; closed-shell steps only; from a machine-learned potential, ±0.03 eV)

(barrier, reaction energy; eV)
O=C1CC12C=[O+][BH2-]C2>>O=C1CC12CBOC2  1.28  -1.54
SC1=CCCNN1>>SC1=C[CH-]CN[NH2+]1  2.58  +1.86
O=C1C(Br)=NN2CCC12>>[O-]C1=C2CC[N+]2=NC1Br  2.62  +0.86
B1OCC2SCCN12>>[BH2-]1OCC2=[N+]1CCS2  3.03  +1.35
C=C1C(=O)N(O)C(C)CN1C>>C=C1C(=O)N(O)[C-](C)C[NH+]1C  3.22  +3.02
Cc1ncc(O)cc1F>>C=C1NC=C(O)C=C1F  3.27  +1.19
CC1(N)COCCN1>>CC1(N)[CH-]OCC[NH2+]1  3.28  +2.93
C[C@@H]1NCS[C@@H]1C>>C[C-]1SC[NH2+]C1C  3.42  +2.99
C=C(C)[C@@](C)(CC)[C@H]1CNO1>>C=C(C)C(C)(CC)[C-]1C[NH2+]O1  3.56  +3.15
B1OCC2SCCN12>>B1OCC2S[CH-]C[NH+]12  3.88  +3.46
CCC1(CSC)CCO1>>CCC1(CSC)[CH-]C[OH+]1  4.07  +3.86
C=C(C)[C@@](C)(CC)[C@H]1CNO1>>C=C(C)[C@@](C)(CC)[C@H]1[CH-]N[OH+]1  4.15  +4.10